Easiest reactions found, calculated (electronic energies, gas phase; products apart, ions in contact; closed-shell steps only; machine-learned potential)

reaction, barrier, reaction energy (kcal/mol)
C/C=C(C)\C([SiH3])=C/Br>>C=C/C(C)=C(/[SiH3])CBr  40.9 ± 0.6  +0.9 ± 0.6
C/C=C(C)\C([SiH3])=C/Br>>CC1=C([SiH3])[C@@H](Br)[C@@H]1C  53.1 ± 0.6  +1.9 ± 0.6
C/C=C(C)\C([SiH3])=C/Br>>C#C/C(C)=C\C.[SiH3]Br  60.0 ± 0.6  +8.2 ± 0.6
C/C=C(C)\C([SiH3])=C/Br>>C=CC(C)([SiH3])/C=C\Br  62.0 ± 0.6  +10.6 ± 0.6
C/C=C(C)\C([SiH3])=C/Br>>C=CC(C)=C=CBr.[SiH4]  70.8 ± 0.6  +43.7 ± 0.6
CS[C@@]1(C)C[C@@H](C)[C@H]1C>>C/C=C\C.C=C(C)SC  70.4 ± 2.1  +19.4 ± 0.6
CS[C@@]1(C)C[C@@H](C)[C@H]1C>>C=C(CC(C)CC)SC  99.9 ± 0.6  -1.4 ± 0.6
CC1=NCC(C)=C(F)C1>>C=C1CC(F)=C(C)CN1  66.9 ± 0.6  +8.5 ± 0.6
CC1=NCC(C)=C(F)C1>>C[C@@H]1C=C(F)[C@@]2(C)CN12  69.1 ± 0.6  +24.8 ± 0.6
BC1CCOCC1=C>>C[C@@]12B[C@@H]1CCOC2  27.6 ± 0.6  +10.0 ± 0.6
BC1CCOCC1=C>>BC(CC=O)C(=C)C  56.7 ± 0.6  +3.0 ± 0.6
BC1CCOCC1=C>>B[C@@]12CCOC[C@@H]1C2  59.4 ± 2.1  -0.8 ± 0.6
BC1CCOCC1=C>>BC(C=C)C(=C)CO  80.1 ± 0.6  +8.0 ± 0.6
COC(=O)/C=[O+]\CC(C)(C)C>>COC(=O)COCC[C+](C)C  23.7 ± 0.4  +0.7 ± 0.5
COC(=O)/C=[O+]\CC(C)(C)C>>COC(O)=C=[O+]CC(C)(C)C  57.8 ± 0.5  +38.5 ± 0.5
COC(=O)/C=[O+]\CC(C)(C)C>>CC(C)(C)C[O+]=C=C=O.CO  68.6 ± 0.5  +54.6 ± 0.5
CCC1(C)N=NCCO1>>C/C=C(/C)OCCN=N  58.4 ± 0.6  +17.2 ± 0.6
CCC1(C)N=NCCO1>>C=C(CC)OCCN=N  62.7 ± 0.6  +18.5 ± 0.6
CCC1(C)N=NCCO1>>CC.CC1=NN=CCO1  67.6 ± 2.1  +8.6 ± 0.6
CCC1(C)N=NCCO1>>C=C(CC)/N=N\CCO  69.2 ± 0.7  +19.2 ± 0.6
CCC1(C)N=NCCO1>>C.CCC1=NN=CCO1  70.2 ± 0.6  +6.8 ± 0.6
CCC1(C)N=NCCO1>>CC/C(C)=N\N=C/CO  70.8 ± 0.6  -1.0 ± 0.7
CCC1(C)N=NCCO1>>CC/C(C)=N/NCC=O  72.1 ± 0.6  -2.3 ± 0.7
C=NCC(=S)C=O>>C#N.C=C(S)C=O  34.2 ± 0.5  -2.8 ± 0.5
C=NCC(=S)C=O>>O=CC1C=NCS1  41.7 ± 0.5  -22.0 ± 0.5
C=NCC(=S)C=O>>C=N/C=C1/SC1O  46.5 ± 0.5  +10.5 ± 0.5
C=NCC(=S)C=O>>O=C=C1CNCS1  49.9 ± 0.5  -10.4 ± 0.5
C=NCC(=S)C=O>>C=NC[C-]1C2O[S+]12  51.8 ± 2.1  +27.9 ± 0.5
CC(=N)C1OC1=O>>CC(=N)C=O.[C-]#[O+]  29.6 ± 0.5  -12.5 ± 0.5
CC(=N)C1OC1=O>>C/C(N)=C1\OC1=O  60.0 ± 0.5  +11.9 ± 0.5
CC(C)[C@@]1(C)CCC[C@@H](C)O1>>C.CC(C)=C1CCCC(C)O1  113.3 ± 2.0  +17.9 ± 0.4
CC(C)[C@@]1(C)CCC[C@@H](C)O1>>C=COC(C)(CCC)C(C)C  114.8 ± 0.5  +22.8 ± 0.4
CC(C)[C@@]1(C)CCC[C@@H](C)O1>>CCCC(C)OC(C)=C(C)C  114.9 ± 0.5  +20.3 ± 0.4
C/C=C(\C)C(=O)OC=N>>CC(=C=O)C(C)NC=O  35.2 ± 0.7  +2.6 ± 0.6
C/C=C(\C)C(=O)OC=N>>C#N.C/C=C(\C)C(=O)O  60.3 ± 0.6  +3.5 ± 0.6
CCC1(/C=C/F)OC(=N)O1>>CCC(=O)/C=C/F.N=C=O  29.6 ± 0.7  -12.2 ± 0.7
C[C@@H]1ONCC[C@H]1F>>CC(=O)C(F)CCN  59.6 ± 2.1  -31.4 ± 0.6
C[C@@H]1ONCC[C@H]1F>>CC1C(F)CC[NH+]1[O-]  60.6 ± 2.1  +16.7 ± 0.6
C[C@@H]1ONCC[C@H]1F>>CC1=CCCNO1.F  67.2 ± 0.6  +11.6 ± 0.6
C[C@@H]1ONCC[C@H]1F>>CC1C=CCNO1.F  70.3 ± 0.6  +15.8 ± 0.6
C[C@@H]1ONCC[C@H]1F>>C=CC(F)CCNO  71.4 ± 0.6  +17.8 ± 0.6
C[C@@H]1ONCC[C@H]1F>>C[C@@H]1O[C@@H](N)C[C@H]1F  84.0 ± 0.6  -34.3 ± 0.6
C[C@@H]1ONCC[C@H]1F>>C/C=C(\F)CCNO  90.8 ± 0.6  +12.0 ± 0.6